Calculated start, saddle point and product (gas phase, no zero-point energy; ±0.02 eV)

B[C@@H]1C[C@@]1(C)CC → B=CC(C)(C)CC

20
reactant, positions in Å
B 1.582 1.668 1.529
C 1.175 0.980 0.237
C -0.264 1.391 -0.217
C 0.035 -0.023 0.084
C -0.568 -0.643 1.320
C 0.176 -0.957 -1.099
C -1.154 -1.491 -1.618
H 0.857 1.675 2.475
H 2.612 2.266 1.595
H 1.875 0.960 -0.587
H -0.348 1.705 -1.246
H -0.856 1.956 0.490
H 0.031 -1.492 1.653
H -0.628 0.072 2.136
H -1.578 -1.002 1.115
H 0.824 -1.790 -0.815
H 0.688 -0.424 -1.903
H -1.825 -0.673 -1.878
H -1.655 -2.112 -0.876
H -1.002 -2.100 -2.508

20
transition state, 1.91 eV above the reactant
B 1.432 1.811 0.895
C 1.637 0.422 0.480
C -0.300 1.344 0.178
C 0.228 -0.073 0.246
C -0.376 -0.891 1.373
C 0.150 -0.781 -1.111
C -1.262 -1.120 -1.570
H 0.432 1.839 1.612
H 2.050 2.824 0.838
H 2.483 -0.091 0.030
H -0.235 1.802 -0.803
H -1.200 1.629 0.712
H 0.121 -1.859 1.456
H -0.255 -0.367 2.320
H -1.441 -1.064 1.207
H 0.750 -1.693 -1.042
H 0.636 -0.147 -1.856
H -1.886 -0.227 -1.610
H -1.741 -1.835 -0.903
H -1.245 -1.560 -2.566

20
product, 0.62 eV relative to the reactant
B 2.254 1.681 0.673
C 1.680 0.442 0.444
C -0.630 1.350 0.259
C 0.221 0.080 0.250
C -0.214 -0.829 1.400
C 0.094 -0.651 -1.099
C -1.311 -1.100 -1.480
H -0.464 1.906 1.185
H 2.770 2.713 0.865
H 2.377 -0.396 0.402
H -0.375 1.995 -0.585
H -1.693 1.121 0.202
H 0.390 -1.737 1.424
H -0.090 -0.315 2.353
H -1.262 -1.116 1.304
H 0.754 -1.522 -1.071
H 0.489 0.009 -1.875
H -1.991 -0.257 -1.587
H -1.733 -1.781 -0.742
H -1.291 -1.625 -2.434

Changing bonds at start, saddle and product (Å; atoms numbered as listed): B1-H8 1.19, 1.23, 2.77; C2-C3 1.56, 2.17, 2.49; C3-H8 2.93, 1.69, 1.09